Easiest calculated reactions found for CC#CC=C=O, by partner (gas phase, no zero-point energy; relative to separate molecules; closed-shell steps only; from a machine-learned potential)

| partner | products | barrier (kcal/mol) | reaction energy (kcal/mol) |
|---|---|---|---|
| nitrone | CC#C/C=C1\OCN(C)O1 | 2.5 ± 0.7 | -24.1 ± 0.7 |
| vinyl alcohol | CC#CCC(=O)CC=O | 18.5 ± 0.4 | -34.0 ± 0.4 |
| boron trifluoride | CC#CC(B(F)F)C(=O)F | 18.8 ± 0.7 | 5.0 ± 0.7 |
| cyclopentadiene | CC1=C=CC(=O)[C@@H]2CC=C[C@H]12 | 20.0 ± 2.1 | -19.0 ± 0.4 |
| ammonia | CC#C/C=C(/N)O | 23.1 ± 0.5 | -21.3 ± 0.5 |
| methanethiol | CC=C=CC(=O)SC | 23.3 ± 0.6 | -35.0 ± 0.6 |
| furan | CC#C[C@@H]1C(=O)[C@H]2C=C[C@@H]1O2 | 27.7 ± 0.7 | -11.9 ± 0.4 |
| formic acid | CC1=C=CC(=O)OC1O | 30.8 ± 0.4 | 2.4 ± 0.4 |
| pyridine | CC1=C(C=C=O)[C@@H]2C=C[C@H]1C=N2 | 35.2 ± 0.9 | -14.0 ± 0.9 |
| ethanol | CC#CCC(=O)OCC | 36.9 ± 0.4 | -38.4 ± 0.4 |
| phosphine | CC=C=CC(=O)P | 38.2 ± 2.1 | -26.9 ± 0.5 |
| phenol | CC=C=CC(=O)c1ccccc1O | 40.4 ± 0.6 | -35.6 ± 0.5 |
| trimethylamine | C/C(CN(C)C)=C1/CC1=O | 95.8 ± 0.7 | -9.1 ± 0.7 |